Reactions found by calculation (gas phase, electronic energies; relative to separate molecules; products apart, ions in contact; closed-shell steps only; machine-learned potential, ±0.6 kcal/mol)

C[SiH2]C/[CH:4]=C/[O:3][C:2](=S)[CH2:1]C → C[CH:1]=[C:2]=S.C[SiH2]C[CH2:4]C=[O:3] (fragmentation): broken C1-H5, C2-O3; formed C4-H5; Ea = 64 kcal/mol, ΔE = +23 kcal/mol

C[SiH2]C/C=C/[O:3][C:2](=S)[CH2:1]C → C[CH:1]=[C:2]=S.C[SiH2]C/C=C/[OH:3] (fragmentation): broken C1-H4, C2-O3; formed O3-H4; Ea = 74 kcal/mol, ΔE = +31 kcal/mol

CC[C:1](=S)[O:2]/[CH:3]=C/C[SiH2]C → CC[CH:1]=S.C[SiH2]CC=[C:3]=[O:2] (fragmentation): broken C1-O2, C3-H4; formed C1-H4; Ea = 80 kcal/mol, ΔE = +22 kcal/mol

C[SiH2]C/[CH:3]=[CH:2]/OC(=S)C[CH3:1] → C[SiH2]C[CH:3]1[CH2:1]CC(=S)O[CH2:2]1 (rearrangement): broken C1-H4; formed C1-C3, C2-H4; Ea = 113 kcal/mol, ΔE = -12 kcal/mol

C1C[C:4]2=[CH:3]NN2N1.SC/[N:1]=N/[SH:2] → SC[N:1](N=[S:2])[C@@H:3]1NN2NCC[C@H:4]21 (addition): broken S2-H5; formed N1-C3, H5-C4; Ea = 14 kcal/mol, ΔE = -39 kcal/mol

C#CC(=O)OC(C#C[OH:2])=[O:1] → C#CC(=O)OC(=C=C=[O:2])[OH:1] ([1,5] hydrogen shift): broken O2-H3; formed O1-H3; Ea = 39 kcal/mol, ΔE = -12 kcal/mol

CC1=C(O)N[NH:1]1.O=NC1=C[NH:2]1 → CC1=C(O)N[NH2+:1]1.[O-]/N=C1C=[N:2]\1 (hydrogen transfer between molecules): broken N2-H3; formed N1-H3; Ea = 7 kcal/mol, ΔE = +2 kcal/mol

Cl[C:1]1([Cl:2])[C@H]2NO[C@@H:4]1[CH2:3]2 → Cl[C@@:1]12[C@@H](NO[C@H:4]1[Cl:2])[CH2:3]2 (rearrangement): broken C1-Cl2, C3-C4; formed C1-C3, Cl2-C4; Ea = 51 kcal/mol, ΔE = -9 kcal/mol

ClC1(Cl)[C@@H]2ON[C@H:1]1[CH2:2]2 → ClC1(Cl)C([CH3:2])ON[C:1]1 (rearrangement): broken C1-C2, C1-H3; formed C2-H3; Ea = 64 kcal/mol, ΔE = +7 kcal/mol

ClC1(Cl)[C@@H:1]2[CH2:2][C@H:3]1[O:4][NH:5]2 → ClC(Cl)([CH:1]=[NH:5])[C:3](=[CH2:2])[OH:4] (rearrangement): broken C1-C2, C3-H6, O4-N5; formed O4-H6; Ea = 72 kcal/mol, ΔE = -41 kcal/mol

C1NCC([NH2:1])O1.NC=[C:2]=CO[OH:3] → C1NCC([NH2:1])O1.[NH2+]=C/[CH:2]=C/O[O-:3] (exchange): broken N1-H4, O3-H5; formed N1-H5, H4-C2; Ea = 35 kcal/mol, ΔE = -5 kcal/mol

CC1=C[CH:1]([OH:2])[NH:3]OC1=O → Cc1c[cH:1][n:3]oc1=O.[OH2:2] (loss of water): broken C1-O2, N3-H4; formed O2-H4; Ea = 54 kcal/mol, ΔE = -1 kcal/mol

CC1=C[CH:1](O)[NH:2][O:3]C1=O → CC1=C[C:1](O)([NH2:2])[O:3]C1=O (rearrangement): broken C1-H4, N2-O3; formed C1-O3, N2-H4; Ea = 57 kcal/mol, ΔE = -47 kcal/mol

CC1=CC(O)[NH:1]O[C:2]1=[O:3] → CC1=C[C@@H](O)[N:1]2O[C@:2]12[OH:3] (rearrangement): broken N1-H4; formed N1-C2, O3-H4; Ea = 74 kcal/mol, ΔE = +19 kcal/mol

CC1=C[CH:1](O)[NH:2][O:3]C1=[O:4] → C/C(=C/[C:1](O)=[NH:2])C(=[O:3])[OH:4] (rearrangement): broken C1-H5, N2-O3; formed O4-H5; Ea = 74 kcal/mol, ΔE = -40 kcal/mol

C[C:1]1=[CH:2]C([OH:3])NOC1=O → C[C@H:1]1C(=O)ON[C@H]2[C@@H:2]1[O:3]2 (rearrangement): broken O3-H4; formed C1-H4, C2-O3; Ea = 75 kcal/mol, ΔE = +18 kcal/mol

CC1=CC([OH:1])NO[C:2]1=[O:3] → CC1=C[C@@H]2NO[C@@:2]1([OH:3])[O:1]2 (rearrangement): broken O1-H4; formed O1-C2, O3-H4; Ea = 76 kcal/mol, ΔE = +21 kcal/mol

C[CH:1](C=[S:2])[N:3](C)[CH3:4] → C/[CH:1]=C/[SH:2].C[N:3]=[CH2:4] (fragmentation): broken C1-N3, C4-H5; formed S2-H5; Ea = 40 kcal/mol, ΔE = +14 kcal/mol

C[CH:1](C=[S:2])[N:3](C)[CH3:4] → C/[CH:1]=C\[SH:2].C[N:3]=[CH2:4] (fragmentation): broken C1-N3, C4-H5; formed S2-H5; Ea = 50 kcal/mol, ΔE = +14 kcal/mol

CC([CH:1]=S)[N:2](C)C → CC([C-:1]=S)[NH+:2](C)C ([1,3] hydrogen shift): broken C1-H3; formed N2-H3; Ea = 56 kcal/mol, ΔE = +52 kcal/mol

CN(C)[CH:1](C)C=[S:2] → CN(C)/[C:1](C)=C/[SH:2] ([1,3] hydrogen shift): broken C1-H3; formed S2-H3; Ea = 60 kcal/mol, ΔE = -5 kcal/mol